Computed reactions and barriers (gas phase, no zero-point energy; products apart; ±0.03 eV)

C[CH:1]1[S:2][C:3](=O)C=[C:4]1CO>>C[C:1](=[S:2])[CH:4](C=[C:3]=O)CO
broken C1-H5, S2-C3; formed C4-H5
activation energy 2.21 eV, energy change 1.35 eV

CC1[S:1][C:2](=O)C=[C:3]1CO>>C[C@@H]1[S:1][C@:3]1(C=[C:2]=O)CO
broken S1-C2; formed S1-C3
activation energy 2.25 eV, energy change 1.35 eV

CC1C([CH2:3]O)=C[C:2](=O)[S:1]1>>CC(/C(C=[C:2]=O)=[CH:3]/O)[SH:1]
broken S1-C2, C3-H4; formed S1-H4
activation energy 3.43 eV, energy change 1.26 eV

OCC1=CC(=[O:4])[S:3][CH:2]1[CH3:1]>>OC/C(=C/C(=[S:3])[OH:4])[CH:2]=[CH2:1]
broken C1-H5, C2-S3; formed O4-H5
activation energy 3.58 eV, energy change 1.17 eV

CC1SC(=O)C=[C:1]1[CH2:2][OH:3]>>CC1SC(=O)C=[CH:1]1.[CH2:2]=[O:3]
broken C1-C2, O3-H4; formed C1-H4
activation energy 4.13 eV, energy change 0.91 eV

CC1SC(=[O:1])C=C1[CH2:2]O>>CC1SC([OH:1])=C/C1=[CH:2]/O
broken C2-H3; formed O1-H3
activation energy 4.55 eV, energy change 0.76 eV